Loss of acetylene, calculated (gas phase, no zero-point energy; closed-shell steps only; machine-learned potential, ±3 kJ/mol)

(barrier; kJ/mol)
C=CN=C=C(C#N)OC#CC | C#C.CC#COC(C#N)C#N | 231
C=CC/N=C\C=C\Br | C#C.C=NC/C=C/Br | 312
C=CC/C=C\C=N\CN | C#C.C=CC/C=N/CN | 317
C=CC(C)(CC)/N=C(/C)O | C#C.CC[C-](C)/[NH+]=C(/C)O | 403
C#CC(C)CN(C)CN | C#C.C=CCN(C)CN | 457
C=CC(C)(C)C(CC)CN | C#C.CCC(CN)C(C)C | 471